Easiest reactions found, calculated (electronic energies, gas phase; products apart)

{"reactant": "CCCC(C)(N)C(S)=C=S", "reactions_kj_mol": [{"product": "CCCC(C)(N)C1=C(S)S1", "reaction_energy": 101, "barrier": 200, "error": 3}, {"product": "CCCC(C)(N)C(=S)C=S", "reaction_energy": 4, "barrier": 217, "error": 9, "type": "[1,3] hydrogen shift"}, {"product": "CC(=N)C(S)=C=S.CCC", "reaction_energy": 56, "barrier": 426, "error": 3}]}